Computed reactions, easiest found (gas phase, no zero-point energy; products apart; closed-shell steps only)

reaction, reaction energy, barrier (kJ/mol)
C=C1SC(=O)C(S)=CC1Cl>>C=C1C=CC(=S)C(=O)S1.Cl,50 ± 3,177 ± 9
C=C1SC(=O)C(S)=CC1Cl>>C=C1S[C@@]2(O)C(=S)[C@H]2[C@@H]1Cl,164 ± 3,192 ± 3
C=C1SC(=O)C(S)=CC1Cl>>C=C1SC(O)=C2S[C@@H]2[C@@H]1Cl,137 ± 3,204 ± 9
C=C1SC(=O)C(S)=CC1Cl>>C[C@@]12SC(=O)C(=S)[C@@H]1[C@H]2Cl,31 ± 3,222 ± 3
C=C1SC(=O)C(S)=CC1Cl>>C[C@@]12SC(=O)C(=S)[C@@H]1[C@@H]2Cl,36 ± 3,235 ± 3
C=C1SC(=O)C(S)=CC1Cl>>C=C1SC(=O)[C@@]2(S)C[C@@]12Cl,32 ± 3,246 ± 3
C=C1SC(=O)C(S)=CC1Cl>>O=C=C(S)[C@@H]1CC(=S)[C@H]1Cl,126 ± 3,249 ± 3
C=C1SC(=O)C(S)=CC1Cl>>C=C1SC(=O)C(=S)CC1Cl,23 ± 3,255 ± 3
C=C1SC(=O)C(S)=CC1Cl>>C=C(S)/C(Cl)=C\C(S)=C=O,127 ± 3,259 ± 3
NC(=O)N1CCCO1>>N=C([O-])[NH+]1CCCO1,126 ± 2,200 ± 2
NC(=O)N1CCCO1>>N=C(O)N1CCCO1,71 ± 2,207 ± 2
NC(=O)N1CCCO1>>C1CNOC1.N=C=O,101 ± 2,340 ± 2
NC(=O)N1CCCO1>>C=CCN(O)C(N)=O,45 ± 2,373 ± 2
C/C=C(/C#CO)OCO>>C=O.CCC(=O)C#CO,20 ± 2,149 ± 2
C/C=C(/C#CO)OCO>>CCC(=C=C=O)OCO,-114 ± 2,218 ± 2
C/C=C(/C#CO)OCO>>C/C=C(/C=C=O)OCO,-121 ± 2,255 ± 2
C/C=C(/C#CO)OCO>>C=CC(=C=CO)OCO,-32 ± 2,277 ± 2
C=C/C(O)=C\N(C)CN>>C/C=C([O-])/C=[N+](\C)CN,25 ± 3,194 ± 3
C=C/C(O)=C\N(C)CN>>C=C/C(O)=C\NC.C=N,82 ± 3,262 ± 3
CC(C)S/C=C(/N)Br>>Br.CC(C)SC=C=N,97 ± 3,160 ± 3
CC(C)S/C=C(/N)Br>>C=CC.NC(Br)C=S,93 ± 2,223 ± 2
CC(C)S/C=C(/N)Br>>CC(C)SCC(=N)Br,-26 ± 2,248 ± 2
CCS/C(F)=N/OCO>>C=O.CCS/C(F)=[NH+]/[O-],136 ± 3,122 ± 3
CCS/C(F)=N/OCO>>C=C.OCONC(F)=S,98 ± 3,192 ± 3
CCS/C(F)=N/OCO>>C=O.CCS/C(F)=N/O,73 ± 3,224 ± 3
CCS/C(F)=N/OCO>>CCN(OCO)C(F)=S,-8 ± 3,262 ± 3
CCS/C(F)=N/OCO>>C=O.CCSC(F)N=O,150 ± 3,263 ± 3
C=CC(=C)N(N)/C(F)=N/CC>>[CH2-]C1=CC[NH2+]N1/C(F)=N/CC,202 ± 3,238 ± 3
C=CC(=C)N(N)/C(F)=N/CC>>C=C=C1CC(F)(NCC)N1N,87 ± 3,345 ± 4
N#C/C(F)=C(\O)OC(=O)Cl>>N#CC(F)=C=O.O=C(O)Cl,71 ± 3,89 ± 3
N#C/C(F)=C(\O)OC(=O)Cl>>N=C=C(F)C(=O)OC(=O)Cl,31 ± 3,184 ± 3